[R]CC(=O)F with ammonia: computed barriers against R (electronic energies, gas phase; relative to separate molecules; lowest routes found; from a machine-learned potential, ±0.6 kcal/mol)

R = dimethylphosphino: CP(C)CC(=O)F.N → CP(C)CC(N)=O.F

barrier, kcal/mol
CC(=O)NCC(=O)F.N → CC(=O)NCC(N)=O.F: 14
N.NC(=O)CC(=O)F → F.NC(=O)CC(N)=O: 20
COCC(=O)F.N → COCC(N)=O.F: 21
N.O=C(F)Cc1ccc(C(F)(F)F)cc1 → F.NC(=O)Cc1ccc(C(F)(F)F)cc1: 22
CP(C)CC(=O)F.N → CP(C)CC(N)=O.F: 22
N.NCC(=O)F → F.NCC(N)=O: 22
CC#CCC(=O)F.N → CC#CCC(N)=O.F: 23
Cc1ccc(CC(=O)F)cc1.N → Cc1ccc(CC(N)=O)cc1.F: 25
N.O=C(F)Cc1ccccc1 → F.NC(=O)Cc1ccccc1: 25
N.O=C(F)Cc1cccs1 → F.NC(=O)Cc1cccs1: 26
CC(C)(C)CC(=O)F.N → CC(C)(C)CC(N)=O.F: 26
CC(=O)F.N → CC(N)=O.F: 26
N.O=C(F)CCc1ccccc1 → F.NC(=O)CCc1ccccc1: 26
N.O=C(F)CCCO → F.NC(=O)CCCO: 26
CSCC(=O)F.N → CSCC(N)=O.F: 27
C=CCCC(=O)F.N → C=CCCC(N)=O.F: 27
N.O=C(F)COc1ccccc1 → F.NC(=O)COc1ccccc1: 28